Isomers, calculated energies in kcal/mol (gas phase, no zero-point energy; best shapes found; machine-learned potential)

| isomer | energy |
|---|---|
| CC1=C[Si@H](S)[C@@H](C)S1 | 0.0 |
| CC#CC(C)[SiH](S)S | 15.7 ± 0.6 |
| CC1=C[Si@@H]([C@@H](C)S)S1 | 18.2 ± 0.6 |
| CC#C[Si@H](S)[C@@H](C)S | 25.8 ± 0.6 |
| C/C=C1/S[Si@@H]1[C@@H](C)S | 33.2 ± 0.6 |

---

| isomer | energy |
|---|---|
| O=COCCC(O)CN=O | 0.0 |
| O=NC[C@]1(O)CCO[C@@H]1O | 1.2 ± 0.7 |
| O=CC(O)(CCO)CN=O | 8.1 ± 0.7 |

---

| isomer | energy |
|---|---|
| C=C1C(=O)CC(=N)C1=S | 0.0 |
| C=C1OC(=N)C(=S)C1=C | 7.7 ± 0.6 |
| N#CC(=S)C1=C(O)CC1 | 7.9 ± 0.6 |
| C=C(O)C(=C)C(=S)C#N | 15.7 ± 0.6 |
| C=C=C(O)CN=C=C=S | 74.0 ± 2.1 |

---

| isomer | energy |
|---|---|
| O=C(O)/C=P/S | 0.0 |
| O=C=CP(O)S | 0.5 ± 0.4 |
| O=C(S)/C=P/O | 7.5 ± 0.4 |